Loss of hydrogen fluoride, calculated (gas phase, no zero-point energy; products apart; closed-shell steps only; ±0.03 eV)

barrier, reaction energy in eV
C=C(CC)CNC(C)F → C=C(CC)C/N=C\C.F: 1.85, +0.74
CCOC(=O)C(F)(NC)OC → CCOC(=O)/C(=N\C)OC.F: 1.67, +0.40
CC1(F)COCSC1 → C=C1COCSC1.F: 2.78, +0.81
CC=C=CC(C)F → CC#C/C=C/C.F: 2.68, +0.42
C=C1SC1(F)NCO → C=C1S/C1=N\CO.F: 2.09, +0.57
C=C[C@@H](F)[C@H](C)CF → C=C=CC(C)CF.F: 3.24, +1.06
CC[C@@H](C)[C@](N)(F)CN → CCC(C)C(=N)CN.F: 1.69, +0.64
CC#C[C@@H](F)[C@@](C)(F)CCC → CC#CC(F)/C(C)=C/CC.F: 2.73, +0.68
CCC(=C=C(F)Cl)CF → C/C=C(\C#CCl)CF.F: 3.08, +0.45
CC/N=C(\CP(N)F)C(C)C → CC/N=C(\CP=N)C(C)C.F: 2.63, +2.05
C/C=C(\F)COC → CC=C=COC.F: 3.29, +1.04
C/C(=N/C#N)C(C)(O)F → CC(=O)/C(C)=N\C#N.F: 1.96, +0.39
C#CC(F)(CC=O)N=C → C#C/C(=C\C=O)N=C.F: 2.06, +0.26
CCCC(F)CBr → CC/C=C\CBr.F: 2.79, +0.63
C=C/C=C(\C)C(C)F → C=C/C=C(\C)C=C.F: 2.69, +0.48